[R]C=C=O: calculated barriers for 18 substituents R (gas phase, no zero-point energy; closed-shell steps only; lowest routes found)

R = allyl: C=CCC=C=O → C=CCC#CO

| R | barrier (kcal/mol) | reaction energy (kcal/mol) |
|---|---|---|
| 2-thienyl | 86.7 ± 0.6 | 28.6 ± 0.6 |
| ethynyl | 87.6 ± 0.3 | 27.9 ± 0.2 |
| 2-furyl | 88.2 ± 0.4 | 30.5 ± 0.3 |
| trimethylsilyl | 89.1 ± 0.5 | 29.9 ± 0.5 |
| methyl | 90.2 ± 0.2 | 29.0 ± 0.2 |
| ethyl | 90.5 ± 0.2 | 29.6 ± 0.2 |
| silyl | 90.5 ± 0.3 | 30.4 ± 0.3 |
| cyclobutyl | 90.6 ± 0.3 | 30.1 ± 0.3 |
| allyl | 90.7 ± 0.3 | 29.6 ± 0.2 |
| isopropyl | 90.9 ± 0.3 | 30.1 ± 0.3 |
| vinyl | 90.9 ± 0.3 | 31.4 ± 0.2 |
| tert-butyl | 91.2 ± 0.3 | 30.4 ± 0.3 |
| chloromethyl | 93.4 ± 0.4 | 31.7 ± 0.4 |
| dihydroxyboryl | 93.5 ± 0.5 | 33.2 ± 0.4 |
| fluoromethyl | 93.9 ± 0.4 | 32.6 ± 0.4 |
| difluoromethyl | 96.9 ± 0.5 | 34.0 ± 0.4 |
| carbamoyl | 98.3 ± 0.4 | 35.4 ± 0.4 |
| trifluoromethyl | 99.0 ± 0.5 | 35.1 ± 0.5 |